Calculated reaction path (gas phase, no zero-point energy; ±3 kJ/mol)

CC(=O)C#CC[SiH3] → C=C=C=C(C)O[SiH3] ([1,5] shift of a group)

Reactant (Å):
C 2.111 2.156 0.756
C 1.006 1.381 1.421
O 0.850 1.353 2.624
C 0.117 0.660 0.524
C -0.616 0.099 -0.257
C -1.497 -0.645 -1.139
Si -1.460 -2.486 -0.722
H 2.698 2.670 1.510
H 1.683 2.871 0.054
H 2.742 1.476 0.185
H -2.522 -0.286 -1.031
H -1.208 -0.503 -2.181
H -0.078 -2.984 -0.829
H -2.321 -3.203 -1.683
H -1.964 -2.683 0.647

Transition state (Å), 217 kJ/mol above it:
C 1.707 1.512 1.010
C 0.460 1.022 0.365
O -0.241 0.166 1.020
C 0.026 1.473 -0.898
C -0.676 0.606 -1.497
C -1.461 -0.489 -1.621
Si -0.665 -1.522 0.333
H 2.162 0.728 1.609
H 1.445 2.340 1.672
H 2.390 1.892 0.254
H -2.486 -0.375 -1.283
H -1.307 -1.221 -2.403
H 0.657 -1.897 -0.200
H -1.670 -2.463 -0.238
H -0.798 -1.891 1.758

Product (Å), at -14 kJ/mol:
C 1.489 1.690 0.740
C 0.551 0.554 0.514
O 0.330 -0.187 1.637
C -0.023 0.266 -0.647
C -0.569 -0.012 -1.754
C -1.142 -0.305 -2.907
Si -0.671 -1.514 1.640
H 2.453 1.308 1.075
H 1.098 2.339 1.524
H 1.623 2.263 -0.172
H -1.809 -1.151 -2.991
H -0.956 0.293 -3.785
H -0.172 -2.537 0.706
H -2.042 -1.127 1.275
H -0.615 -1.999 3.025

Bond lengths, start to saddle to product (Å; atoms in order): C6-Si7 1.89, 2.35, 4.73; O3-Si7 5.59, 1.87, 1.66


CN[C@@H]1COP[C@@H]1OC → CNC1C=POC1.CO (loss of methanol)

Reactant (Å):
C -1.663 -1.317 1.344
N -0.973 -1.489 0.072
C -0.848 -0.256 -0.667
C -0.328 -0.495 -2.077
O -0.111 0.797 -2.638
P 0.632 1.804 -1.570
C 0.095 0.807 -0.054
O 1.153 0.127 0.590
C 1.983 1.006 1.314
H -2.676 -0.962 1.153
H -1.735 -2.280 1.846
H -1.170 -0.610 2.020
H -0.042 -1.843 0.253
H -1.840 0.193 -0.757
H -1.048 -1.020 -2.699
H 0.612 -1.058 -2.045
H 1.930 1.218 -1.546
H -0.425 1.440 0.672
H 1.408 1.548 2.071
H 2.469 1.732 0.656
H 2.746 0.405 1.800

Transition state (Å), 231 kJ/mol above it:
C -1.622 -1.073 1.364
N -1.002 -1.339 0.076
C -0.886 -0.173 -0.768
C -0.351 -0.540 -2.153
O -0.053 0.662 -2.826
P 0.653 1.798 -1.793
C 0.024 0.963 -0.306
O 1.410 0.222 0.218
C 1.983 0.838 1.387
H -2.642 -0.725 1.204
H -1.670 -1.995 1.938
H -1.101 -0.319 1.967
H -0.079 -1.731 0.214
H -1.880 0.269 -0.887
H -1.086 -1.095 -2.731
H 0.553 -1.154 -2.035
H 1.826 0.687 -0.726
H -0.277 1.514 0.580
H 1.303 0.691 2.220
H 2.138 1.902 1.206
H 2.931 0.348 1.590

Product (Å), at 16 kJ/mol:
C -1.686 -0.376 1.283
N -1.066 -0.796 0.038
C -1.070 0.237 -0.983
C -0.600 -0.371 -2.312
O 0.163 0.600 -3.059
P 0.732 1.803 -2.119
C -0.149 1.428 -0.765
O 2.045 -0.704 0.438
C 2.265 -0.296 1.779
H -2.747 -0.191 1.116
H -1.597 -1.177 2.015
H -1.250 0.533 1.718
H -0.106 -1.077 0.210
H -2.100 0.599 -1.064
H -1.423 -0.695 -2.942
H 0.050 -1.222 -2.103
H 1.881 0.086 -0.087
H -0.147 1.998 0.154
H 2.405 -1.199 2.367
H 1.410 0.252 2.181
H 3.158 0.323 1.872

Bond lengths, start to saddle to product (Å; atoms in order): P6-H17 1.43, 1.94, 2.90; C7-O8 1.41, 1.66, 3.29; O8-H17 2.52, 1.13, 0.96


C=C(C)C(C)(C)[SiH](C)O → CC(C)=C(C)C.C[SiH]=O

Reactant (Å):
C -1.021 -0.670 2.123
C 0.007 -0.716 1.264
C 1.387 -1.039 1.772
C -0.136 -0.403 -0.209
C -1.596 -0.454 -0.675
C 0.694 -1.364 -1.072
Si 0.496 1.369 -0.451
C 0.089 2.045 -2.128
O -0.223 2.352 0.653
H -0.867 -0.872 3.174
H -2.032 -0.465 1.806
H 1.734 -1.995 1.383
H 1.390 -1.094 2.858
H 2.115 -0.287 1.462
H -2.209 0.322 -0.217
H -2.040 -1.421 -0.435
H -1.648 -0.316 -1.755
H 0.562 -1.131 -2.129
H 0.368 -2.397 -0.920
H 1.759 -1.310 -0.853
H 1.968 1.362 -0.275
H 0.517 3.041 -2.242
H -0.988 2.121 -2.272
H 0.500 1.414 -2.917
H -0.400 1.942 1.503

Transition state (Å), 152 kJ/mol above it:
C -0.946 -0.129 2.045
C 0.041 -0.664 1.164
C 1.372 -1.039 1.737
C -0.112 -0.558 -0.236
C -1.536 -0.547 -0.785
C 0.866 -1.302 -1.129
Si 0.435 1.486 -0.288
C -0.090 1.993 -2.002
O -0.268 2.179 0.927
H -0.767 -0.292 3.101
H -1.982 -0.252 1.754
H 1.576 -2.091 1.533
H 1.393 -0.880 2.811
H 2.174 -0.460 1.276
H -2.143 0.251 -0.363
H -2.027 -1.499 -0.568
H -1.520 -0.417 -1.865
H 0.818 -0.920 -2.149
H 0.609 -2.365 -1.168
H 1.896 -1.215 -0.792
H 1.914 1.344 -0.250
H 0.344 2.972 -2.209
H -1.172 2.086 -2.067
H 0.259 1.303 -2.771
H -0.706 1.050 1.747

Product (Å), at 117 kJ/mol:
C -1.083 -0.222 1.914
C 0.055 -0.569 0.999
C 1.359 -0.700 1.737
C -0.105 -0.818 -0.328
C -1.464 -0.816 -0.986
C 0.985 -1.333 -1.226
Si 0.654 1.727 -0.120
C -0.262 2.083 -1.693
O 0.317 2.418 1.198
H -1.072 -0.910 2.760
H -2.058 -0.280 1.441
H 1.295 -1.556 2.412
H 1.510 0.191 2.348
H 2.223 -0.832 1.097
H -2.134 -0.059 -0.588
H -1.938 -1.790 -0.849
H -1.367 -0.650 -2.058
H 1.064 -0.722 -2.128
H 0.721 -2.341 -1.555
H 1.962 -1.373 -0.757
H 2.012 1.220 -0.416
H 0.075 3.065 -2.034
H -1.335 2.144 -1.526
H -0.056 1.366 -2.486
H -0.930 0.790 2.294

Changing bonds at start, saddle and product (Å; atoms numbered as listed): C4-Si7 1.90, 2.12, 2.66; O9-H25 0.96, 1.46, 2.32; C1-H25 2.76, 1.24, 1.09